Partners for O=C(O)Cc1ccc(Cl)cc1: lowest computed barriers found (gas phase, electronic energies; reactants and products apart; ±0.04 eV)

barrier and reaction energy in eV
isoprene → C=C(C)CCOC(=O)Cc1ccc(Cl)cc1   1.76   -0.52
nitrone → CN1C[C@@H]2C(CC(=O)O)=CC=C(Cl)[C@@H]2O1   1.09   0.07
hydrogen sulfide → O.O=C(S)Cc1ccc(Cl)cc1   1.91   0.26
furan → O=C(Cc1ccc(Cl)cc1)OC1CC=CO1   1.56   -0.10
hydrazine → NNC(O)(O)Cc1ccc(Cl)cc1   1.33   -0.26
hydrogen fluoride → OC(O)(F)Cc1ccc(Cl)cc1   1.41   -0.06
vinyl alcohol → O=C(Cc1ccc(Cl)cc1)OCCO   1.91   -0.52